[2,3] sigmatropic shift, calculated (gas phase, electronic energies; ±0.6 kcal/mol)

barrier, reaction energy in kcal/mol
- CN(C)C=C=CC[N+](=O)[O-] → C=C/C(=C\N(C)C)ON=O: 40, -10
- C=C=CC[N+](=O)[O-] → C=CC(=C)ON=O: 39, -14
- C=C=CCS(C)=O → C=CC(=C)OSC: 23, -13
- C=CC=C=CCS(C)=O → C=C/C=C(/C=C)OSC: 22, -13
- CN(S)N(C)C(Br)=C=O → C/N=C(/Br)C([O-])=[SH]#[N+]C: 19, 5